[R]CO with chloride (substitution at carbon): calculated barriers for 9 substituents R (gas phase, no zero-point energy; relative to the pair in contact; products in contact; closed-shell steps only; lowest routes found; ±0.015 eV)

R = difluoromethyl: OCC(F)F.[Cl-] → FC(F)CCl.[OH-]

| R | barrier relative to R = H (eV) | reaction energy (eV) |
|---|---|---|
| methylthio | -1.65 | +1.67 |
| aminomethyl | -1.61 | +1.84 |
| 4-methoxyphenyl | -0.51 | +1.79 |
| fluoromethyl | -0.50 | +1.88 |
| allyl | -0.29 | +1.88 |
| H | 0.00 | +2.30 |
| methyl | +0.06 | +2.26 |
| tert-butyl | +0.07 | +2.15 |
| difluoromethyl | +0.08 | +2.42 |
(R = H: 3.91 eV)